Computed reactions, easiest found (gas phase, electronic energies; products apart, ions in contact; closed-shell steps only)

CC1CSCN(O)C1=O

| product | barrier (kcal/mol) | reaction energy (kcal/mol) |
|---|---|---|
| CC1=C(O)N(O)CSC1 | 69.7 ± 0.7 | 21.2 ± 0.6 |
| CC1CSN(CO)C1=O | 70.2 ± 0.7 | -25.1 ± 0.6 |
| CC1=C([O-])[NH+](O)CSC1 | 75.2 ± 0.6 | 31.9 ± 0.6 |
| CC(C=O)CS/C=N/O | 76.8 ± 0.6 | 21.5 ± 0.7 |

OC=C=C1SCC1S

| product | barrier (kcal/mol) | reaction energy (kcal/mol) |
|---|---|---|
| O/C=C/[C@]12SC[C@H]1S2 | 33.2 ± 0.6 | -12.7 ± 0.6 |
| OCC#CSCC=S | 38.9 ± 0.6 | 8.4 ± 0.6 |
| O=C/C=C1/SCC1S | 43.5 ± 0.6 | -25.8 ± 0.6 |
| O=CC#CC(S)CS | 44.1 ± 0.6 | -1.1 ± 0.6 |
| C=S.OC=C=C=CS | 59.9 ± 2.1 | 38.4 ± 0.6 |
| C=CS.OC=C=C=S | 62.1 ± 2.1 | 19.0 ± 0.6 |
| O=CC#CSCCS | 66.9 ± 0.6 | -2.4 ± 0.6 |
| CSC(=C=CO)C=S | 75.9 ± 0.6 | 2.3 ± 0.6 |
| O/C=C\C1=C(S)CS1 | 79.5 ± 0.6 | -20.1 ± 0.6 |

CCC1C=NC(C(C)(O)O)=N1

| product | barrier (kcal/mol) | reaction energy (kcal/mol) |
|---|---|---|
| CCc1cnc(C(C)(O)O)[nH]1 | 35.9 ± 0.8 | -18.5 ± 0.8 |
| CCC1C=NC(C(C)=O)=N1.O | 45.2 ± 0.8 | 10.8 ± 0.8 |
| C=C.CC(O)(O)C1N=CC=N1 | 52.3 ± 0.8 | 28.3 ± 0.8 |
| CCn1ccnc1C(C)(O)O | 53.2 ± 0.8 | -13.2 ± 0.8 |
| C=C.CC(O)(O)c1ncc[nH]1 | 57.8 ± 0.8 | 11.2 ± 0.8 |

C=C(C)[C@](C)(Cl)[C@@H](O)SC

| product | barrier (kcal/mol) | reaction energy (kcal/mol) |
|---|---|---|
| CC(C)=C(C)Cl.CSC=O | 41.9 ± 0.7 | 4.6 ± 0.7 |
| C=C(C)C(C)(Cl)C=O.CS | 48.4 ± 0.7 | 14.3 ± 0.7 |
| CS[C@H](O)[C@]1(C)C[C@]1(C)Cl | 51.2 ± 0.8 | 6.4 ± 0.7 |
| C=C(C)/C(C)=C(/O)SC.Cl | 55.0 ± 0.7 | 14.9 ± 0.7 |
| CS[C@@H]1OC(C)(C)[C@]1(C)Cl | 64.2 ± 0.8 | 2.2 ± 0.7 |
| C=C(C)C(C)(Cl)C=S.CO | 79.7 ± 0.7 | 27.0 ± 0.7 |
| C=C(C)C(C)Cl.CSC=O | 81.1 ± 2.1 | 5.8 ± 0.7 |

C=C=C=C1SC1C

| product | barrier (kcal/mol) | reaction energy (kcal/mol) |
|---|---|---|
| C=C=C=C(S)C=C | 55.5 ± 0.5 | -5.0 ± 0.5 |
| C=C=C=CC(C)=S | 55.5 ± 0.5 | -11.4 ± 0.5 |

COc1ccc(CC(C)(O)[OH2+])cc1

| product | barrier (kcal/mol) | reaction energy (kcal/mol) |
|---|---|---|
| COc1ccc(CC(C)=[OH+])cc1.O | 1.2 ± 0.5 | -1.5 ± 0.5 |